Isomers, calculated energies in kJ/mol (gas phase, electronic energies; best shapes found; machine-learned potential)

CCC1SNN=C1C < CCC(C)(C=S)N=N < CC[C@]1(C)N=[NH+][C@@H]1[S-]
0, 75 ± 2, 180 ± 2

CC1CCC#[N+]C1 < CC(C)=[N+]=C1CC1 < C[C+](C)CCC#N < CC[C+](C)CC#N < CC1(C)C#[N+]CC1
0, 5 ± 2, 9 ± 2, 36 ± 2, 113 ± 2

CC1=CC[C@H](C)[C@](C)(Cl)C1 < CC(C)=CC/C(C)=C(/C)Cl < C=C(Cl)C(C)CC=C(C)C < C=CC/C=C(/C)CC(C)Cl
0, 95 ± 3, 104 ± 3, 113 ± 3

COC(=O)/C(C#N)=C/C#N < [C-]#[N+]/C=C(\C#N)C(=O)OC < [C-]#[N+]/C(=C\C#N)C(=O)OC < COC(=O)C(=C=C=N)C#N
0, 90 ± 3, 91 ± 3, 161 ± 3

C[C@](N)(S)C[C@H]1CCOC1 < CCOCC[C@H]1S[C@]1(C)N < CCOC/C=C/C(C)(N)S < CCOC/C=C/C(C)([NH3+])[S-] < CCOC/C=[C-]/C(C)([NH3+])S
0, 34 ± 3, 68 ± 3, 152 ± 3, 361 ± 3

C[C@@H]1[C@@H](F)[C@]1(C)C(N)=O < C[C@H]1OC(=N)[C@@]1(C)CF < C[C@@H](O)[C@@]1(C)C(=N)[C@@H]1F < C[C@H]1O[C@@]2(N)[C@H](F)[C@@]12C
0, 47 ± 3, 179 ± 3, 180 ± 3

C[C+](C)CCF < CC[C+](C)CF < CC1CC[F+]C1 < CC(C)C[CH+]F
0, 19 ± 2, 43 ± 2, 59 ± 2

C[C@H]1OC[C@@](F)(CO)C1(C)C < C[C@H]1OC[C@](C)(CO)[C@]1(C)F < C=CC(C)(F)C(C)(CO)CO
0, 4 ± 3, 68 ± 3

C/C=C(\C)C(=O)C(F)=S < C/C=C(\C)C1(F)SC1=O < CC1=C(C(F)=S)OC1C < C=C[C@]1(C)C(=O)[C@]1(F)S < C=C[C@]1(C)C(=O)[C@@]1(F)S < C/C=C(\C)C1=C(F)SO1
0, 26 ± 3, 74 ± 3, 147 ± 3, 149 ± 3, 158 ± 3

CC[C+](C)F < C[C+](C)CF < CC(C)[CH+]F < CC[CH+]CF
0, 31 ± 1, 67 ± 1, 79 ± 1